Calculated relative energies of isomers, kJ/mol (electronic energies, gas phase; best shapes found; machine-learned potential)

| isomer | energy |
|---|---|
| N=CCC(C=N)C=O | 0 |
| O=CC1C=CNNC1 | 55 ± 2 |
| O[C@H]1[C@H]2C=NNC[C@@H]12 | 74 ± 2 |
| O[C@H]1[C@H]2C=CN1NC2 | 114 ± 2 |
| [O-]CC1C=CN=[NH+]C1 | 299 ± 9 |

---

| isomer | energy |
|---|---|
| C[C@H](O)[C@H](C)C=O | 0 |
| C=CC(C)C(O)O | 21 ± 1 |
| C[C@H]1[C@H](C)O[C@H]1O | 48 ± 1 |

---

| isomer | energy |
|---|---|
| N/C(Br)=C/C=C/O | 0 |
| N/C(Br)=C\C=C\O | 2 ± 2 |
| N[C@]1(Br)C[C@@H]1C=O | 6 ± 2 |
| N[C@@]1(Br)[C@H]2[C@H](O)[C@H]21 | 126 ± 2 |

---

| isomer | energy |
|---|---|
| CN(/C=C/S)SS | 0 |
| CN(CC=S)SS | 11 ± 2 |
| CN1C(CS)S1=S | 56 ± 2 |
| C[NH+](/C=C/S)S[S-] | 87 ± 9 |